Easiest reactions found, calculated (electronic energies, gas phase; relative to separate molecules; products apart, ions in contact; closed-shell steps only)

BO.C=CC(=O)CCl
  C=CC(CCl)OBO   barrier 12.9 ± 0.6 kcal/mol, reaction energy -51.0 ± 0.6 kcal/mol  (addition)
  CC(BO)C(=O)CCl   barrier 13.1 ± 0.6 kcal/mol, reaction energy -36.8 ± 0.6 kcal/mol  (addition)
  O=C(CCl)CCBO   barrier 16.7 ± 0.6 kcal/mol, reaction energy -34.7 ± 0.6 kcal/mol  (addition)
  OBC/C=C(\O)CCl   barrier 35.3 ± 0.6 kcal/mol, reaction energy -26.8 ± 0.6 kcal/mol  (addition)
  BOC(O)(C=C)CCl   barrier 36.7 ± 0.6 kcal/mol, reaction energy -6.2 ± 0.6 kcal/mol  (addition)

COC/C=C\C(C)=O
  CO/C=C/C=C(/C)O   barrier 32.3 ± 0.3 kcal/mol, reaction energy 3.1 ± 0.3 kcal/mol  ([1,5] hydrogen shift)
  C=CCC(C)=O.C=O   barrier 51.5 ± 0.4 kcal/mol, reaction energy 11.0 ± 0.3 kcal/mol  (loss of formaldehyde)
  COCC=C=C(C)O   barrier 71.4 ± 0.3 kcal/mol, reaction energy 25.5 ± 0.3 kcal/mol  ([1,3] hydrogen shift)
  C.CO/C=C/C=C=O   barrier 82.6 ± 0.3 kcal/mol, reaction energy 23.3 ± 0.3 kcal/mol  (loss of methane)

CSCC(O)S.SC1=COC1
  CS[C@@H](/C=C(/S)CO)[C@H](O)S   barrier 84.5 ± 0.8 kcal/mol, reaction energy -39.2 ± 0.8 kcal/mol
  OC/C(S)=C\CSCC(O)S   barrier 85.9 ± 0.8 kcal/mol, reaction energy -39.9 ± 0.8 kcal/mol

CC(Br)/C(Cl)=C(\N)CN
  C[C@@H](Br)[C@@H](Cl)C(=N)CN   barrier 65.2 ± 0.6 kcal/mol, reaction energy -1.3 ± 0.6 kcal/mol  ([1,3] hydrogen shift)
  C[C@@H](Br)[C@H](Cl)[C@@]1(N)CN1   barrier 65.2 ± 0.6 kcal/mol, reaction energy 11.4 ± 0.6 kcal/mol
  CC(Br)=C=C(N)CN.Cl   barrier 71.2 ± 0.7 kcal/mol, reaction energy 31.9 ± 0.6 kcal/mol  (loss of hydrogen chloride)
  C=N.CC(Br)/C(Cl)=C\N   barrier 107.1 ± 0.6 kcal/mol, reaction energy 25.3 ± 0.6 kcal/mol

C=CC(=O)CCl.C=CN(C)C
  C=CC(=O)CCC=[N+](C)C.[Cl-]   barrier 24.5 ± 0.8 kcal/mol, reaction energy 7.8 ± 0.8 kcal/mol  (substitution at carbon)

C=CC(=O)CS(C)=O.C=COC
  CO/C=C\C/C=C(\O)CS(C)=O   barrier 32.9 ± 0.8 kcal/mol, reaction energy -15.6 ± 0.8 kcal/mol  (addition)

C=CC(=O)CC=O.[SiH4]
  C/C=C(/CC=O)O[SiH3]   barrier 26.6 ± 0.6 kcal/mol, reaction energy -41.7 ± 0.6 kcal/mol  (addition)
  C=CC(=O)CCO[SiH3]   barrier 36.3 ± 0.6 kcal/mol, reaction energy -42.1 ± 0.6 kcal/mol  (addition)
  O=CC/C(O)=C/C[SiH3]   barrier 37.5 ± 0.6 kcal/mol, reaction energy -23.0 ± 0.6 kcal/mol  (addition)

CC(=O)/C=C\CCO.OO
  CC(O)(/C=C\CCO)OO   barrier 35.9 ± 0.4 kcal/mol, reaction energy -10.4 ± 0.4 kcal/mol  (addition)
  CC(=O)CC(CCO)OO   barrier 42.9 ± 0.4 kcal/mol, reaction energy -20.3 ± 0.4 kcal/mol  (addition)
  CC(=O)C(CCCO)OO   barrier 45.7 ± 0.5 kcal/mol, reaction energy -20.6 ± 0.4 kcal/mol  (addition)